Computed barriers for different R in [R]CC=O with ammonia (electronic energies, gas phase; reactants and products apart; closed-shell steps only; lowest routes found)

R = mercapto: N.O=CCS → CS.NC=O

R,barrier / kJ/mol,reaction energy / kJ/mol
4-pyridyl,249 ± 3,-51 ± 3
4-methylphenyl,275 ± 3,-46 ± 3
H,298 ± 1,-53 ± 1
mercapto,278 ± 2,-45 ± 1
2-furyl,263 ± 3,-52 ± 3